Calculated relative energies of isomers, kJ/mol (gas phase, no zero-point energy; best shapes found; machine-learned potential)

CC1(Cl)NOCO1 < C=C(Cl)OCON < Cl[C-]1C[NH2+]OCO1
0, 87 ± 2, 315 ± 2

CSC[C@@H]1N=C[C@H](F)[C@]1(N)F < CSC[C@H]1N=C[C@H](F)[C@]1(N)F < CS/C=C/[C@@](N)(F)[C@@H](F)C=N < CSC(/C=C(/N)F)N/C=C/F < CSC[C@@H]1N[C@]1(F)[C@@H](F)C=N
0, 7 ± 3, 58 ± 3, 119 ± 3, 143 ± 3

C/C(=N/N=C/O)C(C)O < C[C@H](N=N)[C@@H](C)OC=O < C[C@@H]1N=N[C@@H](O)O[C@@H]1C < C=CC(C)/N=N\C(O)O
0, 1 ± 3, 35 ± 3, 106 ± 3

BrC1=CCOC=C1 < O=C[C@H]1C=C[C@@H]1Br < Br[C@@]12C=C[C@@H]1CO2 < BrC1=C[C@@H]2OC[C@H]12
0, 56 ± 2, 139 ± 2, 142 ± 2

C=C[C+]1CCCC1 < C=C[CH+]C1CCC1 < C=C[CH+]CC1CC1 < C=CCC1[CH+]CC1
0, 109 ± 1, 137 ± 2, 192 ± 1

CC1=CC/C(=N/N)P(N)O1 < C/C(=C/C/C=N/N)OP=N < CC(=O)CC/C(=N/N)P=N
0, 80 ± 3, 101 ± 3

C=C/C=C(/Cl)OC < COC1=CC(Cl)C1 < COC1(Cl)C=CC1
0, 14 ± 2, 35 ± 2

C=C(F)C#CCC(C)O < CC(F)=C=C1CC(C)O1 < C=C(F)C#COC(C)C
0, 30 ± 3, 63 ± 3

CC1COC=C(CO)P1 < CC(P)CC(=C=O)CO < CC(P)COC#CCO < OC[C@@H]1[C]OC[C@H](P)C1
0, 34 ± 3, 203 ± 3, 215 ± 3

CCCC1(F)OC(C)=CS1 < CCCC1(F)OC=C(C)S1 < C=C1CSC(F)(CCC)O1 < C=C1COC(F)(CCC)S1 < CCC[C@@]1(F)O[C@H]2C[C@H]2S1 < CCCC(O)(F)SC1C=C1 < CCCC(F)(S)OC1C=C1
0, 10 ± 3, 20 ± 3, 26 ± 3, 72 ± 3, 215 ± 3, 243 ± 3